[1,2] hydrogen shift, calculated (gas phase, electronic energies; closed-shell steps only; machine-learned potential)

reaction energy in kcal/mol
FC1=[O+]C[BH-]1Cl | FC1OCB1Cl | -5 ± 1
CCC1(C)[NH2+]/C1=C(\N)[O-] | CC[C@@]1(C)N[C@@H]1C(N)=O | -45 ± 1
NO[C@@H](N=S)C1=C[C@H]1N | NO/C(=[NH+]/[S-])C1=CC1N | -21 ± 2
[O-]/C(Cl)=C\O | O=C(Cl)C[O-] | 5 ± 1
N=C/N=C(/F)S/C(F)=C1/NS1 | N=C/N=C(/F)S/C(F)=C1N=[SH]/1 | 28 ± 1
COC1=CCN=NC1 | COC1=C[CH-][NH+]=NC1 | 8 ± 1
COC1=CCN=NC1 | COC1=CCN=[NH+][CH-]1 | 11 ± 1
C=C(/N=N\C)C(C)C | C=[NH+][N-]C(=C)C(C)C | 6 ± 1
CC1=NCC(F)C1=S | CC1=C([S-])C(F)C=[NH+]1 | 23 ± 1
CSC(C)N1C=NCC1 | CSC(C)N1[C]NCC1 | 19 ± 1
NC#CCC(O)Cl | N[C]/C=C/C(O)Cl | 18 ± 1
CC[C@@H](C)[C@@H]1CO[C@@H](C)C1 | CC[C@@H](C)[C@@H]1[CH-][OH+][C@@H](C)C1 | 80 ± 1